Easiest reactions found, calculated (gas phase, electronic energies; relative to separate molecules; closed-shell steps only; from a machine-learned potential, ±3 kJ/mol)

reaction, reaction energy, barrier (kJ/mol)
C/C(N)=C(/C)S.CC1=C(C)P1 -> C=C1P[C@@]1(C)[C@](C)(N)[C@@H](C)S | -71 | 166
CC[C@@]1(C)[C@@H](NC)[C@]1(C)O -> CCC(C)(CNC)C(C)=O | -85 | 284